Computed reactions, easiest found (electronic energies, gas phase; reactants and products apart; closed-shell steps only; machine-learned potential)

FC#CC1=CC1.FC1=C(S)C1

| product | barrier (kJ/mol) | reaction energy (kJ/mol) |
|---|---|---|
| FC#C[C@@H]1C[C@H]1[C@@]1(F)CC1=S | 62 ± 3 | -292 ± 3 |
| FC1=C=C2C[C@@H]2[C@@]2(S)C[C@@]12F | 64 ± 3 | -306 ± 3 |
| FC1=C=C2C[C@@H]2[C@@]2(F)C[C@@]12S | 68 ± 3 | -315 ± 3 |
| CC=C=C=C(F)SC1=C(F)C1 | 121 ± 3 | -260 ± 3 |

CNC(C=S)CC[SiH2]S

| product | barrier (kJ/mol) | reaction energy (kJ/mol) |
|---|---|---|
| CN[C@@H]1CC[Si@@H](S)SC1 | 108 ± 3 | -177 ± 3 |
| CN1[C@@H](C=S)CC[Si@@H]1S.[H][H] | 177 ± 3 | -21 ± 3 |
| CNC1CC[SiH2]SSC1 | 217 ± 9 | -77 ± 3 |
| CCC(C=S)[NH+](C)[SiH2][S-] | 219 ± 3 | -39 ± 3 |
| CCC(C=S)N(C)[SiH2]S | 269 ± 3 | -53 ± 3 |

CNC(C)CO.N=NCC(=O)F

| product | barrier (kJ/mol) | reaction energy (kJ/mol) |
|---|---|---|
| C[C@@H](CO)N(C)[C@](O)(F)CN=N | 131 ± 4 | -4 ± 4 |

O=NC1=C=CCCC1

| product | barrier (kJ/mol) | reaction energy (kJ/mol) |
|---|---|---|
| O/N=C1/C2=CCCC21 | 114 ± 9 | -4 ± 9 |
| ON1C2=C1CCC=C2 | 171 ± 9 | 34 ± 9 |
| C#CC(=C)N=O.C=C | 173 ± 9 | 63 ± 9 |
| C=C=C(CC=C)N=O | 192 ± 9 | -52 ± 9 |
| [O-][N+]#CC1=CCCC1 | 225 ± 10 | -216 ± 9 |

CCN1[C@H](C)[C@@H]1CO

| product | barrier (kJ/mol) | reaction energy (kJ/mol) |
|---|---|---|
| C/C=[N+](/[CH-]CO)CC | 199 ± 2 | 107 ± 2 |
| C/C=[N+](\[CH-]CO)CC | 213 ± 2 | 94 ± 2 |
| C=CC(CO)NCC | 301 ± 2 | -26 ± 2 |
| C=O.CCN1CC1C | 350 ± 2 | 93 ± 2 |

C=C(C=O)CC(N)P

| product | barrier (kJ/mol) | reaction energy (kJ/mol) |
|---|---|---|
| C=C1C[C@@H](P)N[C@H]1O | 153 ± 2 | -10 ± 2 |
| C=C(C)C=O.N=CP | 221 ± 2 | 83 ± 2 |
| C=C(C=O)/C=C\N.P | 246 ± 2 | 64 ± 2 |
| N[C@@H]1C[C@H](C=O)CP1 | 323 ± 2 | -69 ± 2 |
| N[C@@H]1C[C@@H](C=O)CP1 | 327 ± 2 | -74 ± 2 |

C=CC(O)([SiH3])C(=C)C

| product | barrier (kJ/mol) | reaction energy (kJ/mol) |
|---|---|---|
| C=CC1(O)[SiH2]C1(C)C | 227 ± 2 | 44 ± 2 |
| C#C.CC(C)=C(O)[SiH3] | 277 ± 2 | 142 ± 2 |
| C=C1CCCC1(O)[SiH3] | 295 ± 9 | -69 ± 2 |
| C=C=C([SiH3])C(=C)C.O | 299 ± 2 | 55 ± 2 |
| C/C=C(\O)[SiH3].C=C=C | 308 ± 2 | 130 ± 2 |
| C=C.C=C(C)C(=O)[SiH3] | 363 ± 2 | 56 ± 2 |

CO[C@@H]1C[C@H](CBr)[C@@H]1N

| product | barrier (kJ/mol) | reaction energy (kJ/mol) |
|---|---|---|
| Br.C=C1C[C@@H](OC)[C@H]1N | 246 ± 3 | 102 ± 3 |
| C=COC.N/C=C\CBr | 282 ± 9 | 66 ± 3 |

O=CN1CCC1P

| product | barrier (kJ/mol) | reaction energy (kJ/mol) |
|---|---|---|
| O/C=N/CCC=P | 151 ± 2 | 5 ± 2 |
| O/C=N\CCC=P | 201 ± 2 | 19 ± 2 |
| O=CNCCC=P | 224 ± 2 | -45 ± 2 |
| O=CN1C=[PH2]CC1 | 251 ± 9 | 96 ± 2 |
| O/C=N\C/C=C/P | 254 ± 2 | 25 ± 2 |
| C=CC(P)/N=C\O | 286 ± 2 | 29 ± 2 |
| PC1CCN=CO1 | 295 ± 2 | -25 ± 2 |
| PC1CCOC=N1 | 314 ± 2 | -26 ± 2 |
| C1CN2COPC12 | 341 ± 2 | -22 ± 2 |
| C=O.PC1=NCC1 | 357 ± 2 | 161 ± 2 |

CCC(C)(N=C=O)OC

| product | barrier (kJ/mol) | reaction energy (kJ/mol) |
|---|---|---|
| CCC(C)(OC)OC#N | 186 ± 3 | 85 ± 3 |
| C=C(CC)OC.N#CO | 188 ± 3 | 178 ± 3 |
| C/C=C(\C)OC.N#CO | 193 ± 3 | 183 ± 3 |
| C=O.CC/C(C)=N/C=O | 225 ± 3 | 117 ± 3 |
| C=O.CC/C(C)=N\C=O | 228 ± 3 | 121 ± 3 |
| COC1(C)CCC(O)=N1 | 339 ± 3 | -3 ± 3 |
| CC/C(C)=N\C(=O)OC | 362 ± 9 | -16 ± 3 |

C/C(N)=C(/C)OCO

| product | barrier (kJ/mol) | reaction energy (kJ/mol) |
|---|---|---|
| C=O.CC(=O)C(C)N | 152 ± 2 | 22 ± 2 |
| C/C(N)=C(/C)O.C=O | 195 ± 2 | 68 ± 2 |
| C=C=C(C)N.OCO | 333 ± 2 | 123 ± 2 |

CO[C@@]1(N)C[C@]1(C)S

| product | barrier (kJ/mol) | reaction energy (kJ/mol) |
|---|---|---|
| COC(C)(N)C(C)=S | 239 ± 2 | -50 ± 2 |
| CC1(S)CC1=N.CO | 271 ± 2 | 116 ± 2 |
| CC1(S)C=C1N.CO | 309 ± 3 | 158 ± 2 |